[1,4] hydrogen shift, calculated (electronic energies, gas phase; closed-shell steps only)

barrier in kJ/mol
- C#CC(=C)NC → C#C[C-](C)[NH+]=C: 314 ± 2
- CC(N)/C(=C\O)C1=NC1=O → CC(=[NH2+])/C(=C\O)C1=C([O-])N1: 300 ± 9
- CSN/C(SS)=C(\C)Cl → CSNC(=S=S)C(C)Cl: 124 ± 3
- CC(C)SC#CNO → CC(C)SC=C=[NH+][O-]: 199 ± 3
- CC1=C(SN)CNO1 → CC1ONCC1=S=N: 335 ± 9
- C=C(SN)C(C=O)B(C)N → CB(N)C(C=O)C(C)=S=N: 321 ± 3